[1,2] shift of a group: 12 computed examples (gas phase, no zero-point energy; closed-shell steps only; from a machine-learned potential)

(barrier, reaction energy; kcal/mol)
- BC1(S)C=C(C)C1 → CC1=CC(=[SH+])[BH2-]C1: 3 ± 1, -16 ± 1
- C=CCC1=CC(=O)C=CC1([O-])CC#N → C=CCC1=CC([O-])=CC(CC#N)C1=O: 13 ± 1, -8 ± 1
- COC([O-])(C#N)OO → COC(=O)C(=[N-])OO: 23 ± 1, 13 ± 1
- N=C1BC=CCC1 → [NH+]#C[BH-]1C=CCC1: 24 ± 1, 12 ± 1
- CN1C[C@@H]2C[C@H]1C2=S → C[N+]1=C[C@@]2([S-])C[C@H]2C1: 25 ± 1, 8 ± 1
- C[C@@]1(Cl)SC[C@H]2C[C@H]21 → C[C-]1C2CC2C[S+]1Cl: 34 ± 1, 28 ± 1
- C[C@@H]1C[C@@](C)(N=S)N1 → CC1=[NH+]C(C)CN1[S-]: 34 ± 2, -37 ± 2
- O=C1C(F)=NC=C2CC1N2 → O=C1C(F)=N[C@@H]2[C]N[C@H]1C2: 43 ± 2, -23 ± 1
- C=CC(N)(COC)ONC → C=CC(N)(COC)[NH+](C)[O-]: 43 ± 2, 9 ± 1
- CC(N)N(C)N(S)SCN → CC(N)N(C)/N=[SH]/SCN: 45 ± 2, 14 ± 1
- C=C(NN)OC(PC)SSN → C=C(NN)OC(PC)S(N)=S: 56 ± 2, 15 ± 1
- BrC(Br)=NC#CC1CC1 → BrC(Br)=N[C]C1=CCC1: 60 ± 1, 19 ± 1